Loss of chloride, calculated (electronic energies, gas phase; relative to separate molecules; products in contact; closed-shell steps only)

(reaction energy, barrier; kJ/mol)
COC(C)(Cl)NCN → CO/C(C)=N/C[NH3+].[Cl-]: 21 ± 2, 140 ± 2
O=N[C@H]1O[C@@H]1Cl.[C-]#[N+]C(=O)OCl → N#C[N+](=O)[C@H]1O[C@@H]1Cl.O=C=O.[Cl-]: -151 ± 9, 212 ± 9
CC(S)/N=C(\Cl)CCO → CC1N=C(CCO)[SH+]1.[Cl-]: 206 ± 3, 235 ± 3
Cl[C@H]1C[C@@H]2NCO[C@@H]2O1 → C1=C[C@@H]2NCO[C@@H]2[OH+]1.[Cl-]: 274 ± 3, 368 ± 3